Computed reactions, easiest found (electronic energies, gas phase; reactants and products apart; closed-shell steps only; from a machine-learned potential)

reaction, barrier, reaction energy (kcal/mol)
C/C=C/CC(N)(Cl)C=S>>C/C=C/CC(=N)C=S.Cl,27 ± 1,15 ± 1
C/C=C/CC(N)(Cl)C=S>>C=CC(C)S/C=C(\N)Cl,29 ± 1,2 ± 1
C/C=C/CC(N)(Cl)C=S>>C/C=C/CC(N)=C=S.Cl,38 ± 1,26 ± 1
C/C=C/CC(N)(Cl)C=S>>C=CCC.N=C(Cl)C=S,53 ± 1,26 ± 1
FC1(CCl)C=C1.P/N=C/CS>>F[C@]1(CCl)C[C@H]1[C@H](CS)N=P,17 ± 1,-41 ± 1
FC1(CCl)C=C1.P/N=C/CS>>F[C@]1(CCl)C[C@@H]1[C@H](CS)N=P,19 ± 1,-41 ± 1
FC1(CCl)C=C1.P/N=C/CS>>F[C@]1(CCl)C[C@@H]1SC/C=N/P,39 ± 1,-42 ± 1
N=C(N)ON1OCC=C1Br>>NC(=O)NC1CON=C1Br,15 ± 1,-61 ± 1
N=C(N)ON1OCC=C1Br>>N[C@H]1N[C@]2(Br)C=CON2O1,59 ± 1,-3 ± 1
N=C(N)ON1OCC=C1Br>>N=C(N)OC/C=C(/Br)N=O,60 ± 1,-17 ± 1
N=C(N)ON1OCC=C1Br>>N=C=N.ON1OCC=C1Br,61 ± 1,22 ± 1
O=N[C@]12C[C@H]1O2>>O=CCC#[N+][O-],10 ± 1,-60 ± 1
O=N[C@]12C[C@H]1O2>>C=C(C=O)N=O,22 ± 2,-54 ± 2
C/N=C/B(C)C.C1C[C@H]2NC[C@@H]12>>C/N=C/[B-](C)(C)[NH2+]CC1C=CC1,60 ± 1,-40 ± 1
C/N=C/B(C)C.C1C[C@H]2NC[C@@H]12>>C/N=C/[B-](C)(C)[C@]12CC[C@H]1[NH2+]C2,93 ± 1,-8 ± 1
C=CC(C)(P)CN>>C/C=C(\C)P.C=N,48 ± 1,21 ± 1
C=CC(C)(P)CN>>C/C(=C/CP)CN,48 ± 1,-1 ± 1
C=CC(C)(P)CN>>C[C@H]1P[C@]1(C)CN,60 ± 2,-6 ± 1
C=CC(C)(P)CN>>C[C@H]1P[C@@]1(C)CN,60 ± 2,-6 ± 1
C=CC(C)(P)CN>>C[C@H]1NC[C@]1(C)P,75 ± 1,5 ± 1
C=CC(C)(P)CN>>C=CC(C)P.C=N,101 ± 1,23 ± 1
C[C@H]1NC(O)(O)[C@]1(C)N>>C[C@@H](N)[C@@](C)(N)C(=O)O,35 ± 1,-20 ± 1
C[C@H]1NC(O)(O)[C@]1(C)N>>C/C=C(\C)N.N=C(O)O,67 ± 2,5 ± 1
C[C@H]1NC(O)(O)[C@]1(C)N>>C[C-]1NC(O)(O)C1(C)[NH3+],74 ± 1,72 ± 1
C[C@H]1NC(O)(O)[C@]1(C)N>>C=CC(C)(N)C(N)(O)O,76 ± 1,-3 ± 1
C=C(C)/C(F)=C(/SC)C(C)C>>C=C(C)/C(F)=C/C(C)C.C=S,71 ± 2,23 ± 1